Loss of acetaldehyde: 10 computed examples (gas phase, electronic energies; products apart; closed-shell steps only)

(barrier, reaction energy; kcal/mol)
CCOC(C)(C)CC(=N)CO | CC(C)CC(=N)CO.CC=O | 92.0 ± 2.1 | 7.1 ± 0.8
CC(O)C(N)=C=N | CC=O.N=C=CN | 67.7 ± 0.5 | 18.0 ± 0.5
NS(=O)(=O)CC=O | CC=O.N=S(=O)=O | 85.5 ± 0.5 | 33.6 ± 0.5
CP/C(=N/C#N)C(C)O | CC=O.CP/C=N/C#N | 86.0 ± 0.6 | 18.6 ± 0.6
C/N=C\C(=O)C(C)=O | C=NC=C=O.CC=O | 66.5 ± 0.6 | 26.4 ± 0.6
C[C@H](O)N1C[C@]1(C)Cl | CC1(Cl)CN1.CC=O | 45.9 ± 0.6 | 13.8 ± 0.6
C[C@H](CBr)C[C@@H](C)O | CC(C)CBr.CC=O | 90.1 ± 0.6 | 13.5 ± 0.6
C=COC(O)=C(C)C | CC(C)=C=O.CC=O | 33.7 ± 0.3 | 3.5 ± 0.3
C=C(CP)C(C)O | C=CCP.CC=O | 91.2 ± 0.5 | 15.3 ± 0.5
C=CCC(C)(C)C(C)=O | C=CCC(=C)C.CC=O | 86.4 ± 0.4 | 28.3 ± 0.4